Substituent effects on [R]CN=C=O with vinyl alcohol (addition), computed (gas phase, no zero-point energy; relative to separate molecules; lowest routes found; machine-learned potential, ±3 kJ/mol)

R = hydroxymethyl: C=CO.O=C=NCCO → O=C(CCO)/N=C\CO

barrier relative to R = H, reaction energy (kJ/mol)
R = chloro, -25, -53
R = mercapto, -15, -70
R = methylsulfinyl, -14, -32
R = methylthio, -13, -58
R = tert-butyl, -12, -42
R = hydroxymethyl, -5, -42
R = H, 0, -36
(R = H: 164 kJ/mol)